[R]CN=C=S: computed barriers against R (gas phase, electronic energies; closed-shell steps only; lowest routes found)

R = silyl: [SiH3]CN=C=S → [SiH3]CC1=NS1

| R | barrier (kcal/mol) | reaction energy (kcal/mol) |
|---|---|---|
| silyl | 67.0 ± 2.1 | 29.8 ± 0.3 |
| trimethylsilyl | 68.1 ± 2.1 | 29.8 ± 0.6 |
| H | 68.8 ± 2.0 | 32.1 ± 0.3 |
| fluoromethyl | 69.3 ± 2.0 | 34.4 ± 0.4 |
| methyl | 70.3 ± 2.0 | 34.1 ± 0.3 |
| cyano | 72.2 ± 2.1 | 33.5 ± 0.4 |
| trifluoromethyl | 72.5 ± 2.1 | 34.7 ± 0.6 |
| fluoro | 73.3 ± 2.0 | 40.5 ± 0.3 |
| trifluoromethoxy | 73.3 ± 2.1 | 38.8 ± 0.6 |
| difluoromethyl | 73.5 ± 2.1 | 34.3 ± 0.5 |
| acetoxy | 74.0 ± 2.1 | 38.0 ± 0.6 |